[4+2] cycloaddition, calculated reaction energy and barrier (gas phase, no zero-point energy; relative to separate molecules; ±0.8 kcal/mol)

reaction energy, barrier in kcal/mol
C#N.O=[N+]([O-])/C=C\CCl>>[O-][N+]1=CC(CCl)N=CO1  -10  32
C#CN=N.CSc1ccco1>>CS[C@]12C=C[C@H](O1)C(N=N)=C2  -28  17
C#N.COC/C=C\[N+](=O)[O-]>>COCC1C=[N+]([O-])OC=N1  -8  32
C=C=NCF.Clc1nnn[nH]1>>FC/N=C1/CN2N=NC1(Cl)N2  14  49
C#CC(O)(Cl)Cl.C=NC(C)=O>>CC1=NCC=C(C(O)(Cl)Cl)O1  -55  22
C=C=NCF.Clc1nnn[nH]1>>FC/N=C1\CN2N=NC1(Cl)N2  9  46
C#CN=N.CSc1ccco1>>CSC1=C[C@H]2NN=C=C[C@H]2O1  -13  22
C#CN=N.Cc1cncs1>>C[C@]12NN=C=C[C@H]1N=CS2  -13  30
CC1C=NC=N1.CSSC(=N)O>>CSS[C@]1(O)N[C@@H]2N=CN1[C@H]2C  5  31
C#N.CN(C)/C=C/[N+](=O)[O-]>>CN(C)C1C=[N+]([O-])OC=N1  0  27
C#N.O=[N+]([O-])/C=C\C(F)F>>[O-][N+]1=CC(C(F)F)N=CO1  -13  30
C1=NC2=C(C1)S2.O=c1cncno1>>C1=NC=NO[C@]12O[C@@]13C[C@@H]2N=C1S3  -20  27